Lowest calculated barriers found (gas phase, no zero-point energy; relative to separate molecules; machine-learned potential, ±4 kJ/mol)

From CC(=O)C(C)S.CPCCNO

| product | barrier (kJ/mol) | reaction energy (kJ/mol) |
|---|---|---|
| CPCCN(O)[C@](C)(O)[C@@H](C)S | 156 | -29 |

From C1=C(N2CN2)C1.O=CC1OC1=O

| product | barrier (kJ/mol) | reaction energy (kJ/mol) |
|---|---|---|
| O=C1OC1COC1(N2CN2)C=C1 | 135 | -71 |